Calculated relative energies of isomers, kJ/mol (electronic energies, gas phase; best shapes found; ±3 kJ/mol)

C=C/C(=N\N)SNC(C)=O < C=C1SN=C(C)OC1NN < C=C/C(=[NH+]/N)S/N=C(/C)[O-] < C=C=C(NN)S/N=C(/C)O
0, 24, 71, 135

O=C1C2ONCCN12 < O[C@@]12[C@H]3ON1CCN32 < C1CNOC2OC2=N1
0, 38, 56